Calculated reaction energies (electronic energies, gas phase; products apart; from a machine-learned potential, ±3 kJ/mol)

C=CC(O)OC=N

| product | reaction energy (kJ/mol) |
|---|---|
| C=CC=O.NC=O | -3 |
| O=CNC/C=C\O | -66 |
| C/C=C\O.N=C=O | -18 |
| C=C=CO.NC=O | 100 |

C=CC(COC)OC=N

| product | reaction energy (kJ/mol) |
|---|---|
| COC/C=C/CNC=O | -67 |
| C/C=C/COC.N=C=O | -43 |
| C=C/C=C/OC.NC=O | -21 |
| C=C=CCOC.NC=O | 59 |
| COCC1=CCC(N)O1 | -52 |
| C#N.C=CC(O)COC | 43 |
| C=C=CCOC.N=CO | 104 |

C=CC(OC=N)[Si](C)(C)C

| product | reaction energy (kJ/mol) |
|---|---|
| C[Si](C)(C)/C=C/CNC=O | -81 |
| C/C=C(\OC=N)[Si](C)(C)C | -19 |
| C#N.C=CC(O)[Si](C)(C)C | 53 |
| C[Si](C)(C)C1CCN=CO1 | -59 |
| C.C=CC(OC=N)=[Si](C)C | 195 |

C=CC(OC=N)OC(F)(F)F

| product | reaction energy (kJ/mol) |
|---|---|
| O=CNC/C=C\OC(F)(F)F | -62 |
| O=CNC/C=C/OC(F)(F)F | -59 |
| C/C=C/OC(F)(F)F.N=C=O | -38 |
| C#N.C=CC(O)OC(F)(F)F | 35 |
| C[C@H]1N=CO[C@H]1OC(F)(F)F | -82 |
| O=CN[C@H]1C[C@H]1OC(F)(F)F | -26 |
| FC(F)(F)O[C@H]1O[C@H]2NC[C@@H]12 | 72 |
| FC(F)(F)OC1CCN=CO1 | -77 |